Computed reactions, easiest found (gas phase, electronic energies; reactants and products apart)

product, barrier, reaction energy (eV)

C=C(/C=C/C)C(S)CSC
CSC[C@@H](S)C1=C[C@@H](C)C1	1.86 ± 0.03	0.35 ± 0.03
C/C=C/[C@@]1(C)S[C@@H]1CSC	2.08 ± 0.03	-0.22 ± 0.03
C=C(/C=C/C)/C=C/SC.S	2.80 ± 0.09	0.77 ± 0.03
C=C=CCC.CSCC=S	3.00 ± 0.03	1.58 ± 0.03
C=C/C=C(\C)C(S)CSC	3.13 ± 0.03	-0.02 ± 0.03
C/C=C/[C@@H]1CCSC[C@H]1S	4.26 ± 0.03	-0.85 ± 0.03

C#CC(C)([SiH3])C=N
Cc1c[nH]cc1[SiH3]	1.36 ± 0.02	-2.24 ± 0.02
C#CC1(C)CN[SiH2]1	3.01 ± 0.02	-0.60 ± 0.02

OC1=CC(Br)=NC1
OC1C=NC(Br)=C1	1.64 ± 0.02	0.62 ± 0.02
Oc1c[nH]c(Br)c1	1.79 ± 0.02	-0.19 ± 0.02
O=C1CN=C(Br)C1	2.95 ± 0.02	-0.24 ± 0.02
C/N=C(/Br)C=C=O	3.71 ± 0.02	0.60 ± 0.02

CC(=N)/N=C/O
CC(=N)NC=O	1.48 ± 0.02	-0.48 ± 0.02
CC1=NC(O)N1	1.91 ± 0.02	0.72 ± 0.02
CC#N.N=CO	2.86 ± 0.02	0.27 ± 0.02
C=C(N)/N=C/O	2.98 ± 0.02	0.28 ± 0.02
OC/N=C1\CN1	3.79 ± 0.02	1.93 ± 0.02

C1=NC12CS2.O=C(F)C1=NS1
O=C(F)/C([S-])=N\[S+]1CC12C=N2	0.12 ± 0.04	-0.77 ± 0.03
O=C(F)C(=S)N1C=NC12CS2	1.09 ± 0.03	-3.31 ± 0.03

CCC(C)(C)C(C)(N)SO
CCC(C)(C)C(C)=N.OS	1.65 ± 0.03	0.81 ± 0.03
C=C(N)C(C)(C)CC.OS	1.99 ± 0.03	0.92 ± 0.03
CC(=N)SO.CCC(C)C	4.19 ± 0.03	0.41 ± 0.03
C.CCC(C)(C)C(=N)SO	4.29 ± 0.03	0.24 ± 0.03
CCC(C)(C)C(C)(N)OS	4.58 ± 0.03	0.22 ± 0.03

CCNC(F)(F)NC#N
CCN/C(F)=N/C#N.F	1.64 ± 0.03	0.19 ± 0.03
CC[NH2+]C(F)(F)N=C=[N-]	1.80 ± 0.03	1.04 ± 0.03
CCN=C(F)F.N=C=N	2.02 ± 0.03	1.04 ± 0.03
CC/N=C(/F)NC#N.F	2.16 ± 0.03	0.76 ± 0.03
CCNC(F)(F)N=C=N	3.60 ± 0.03	0.17 ± 0.03

CNC/C(O)=C/C(C)(C)P
C=C(O)CC(C)(C)P.C=N	2.38 ± 0.03	0.75 ± 0.03
CNCC(=O)CC(C)(C)P	2.88 ± 0.03	-0.35 ± 0.03
CC(C)(P)C=C=O.CNC	4.27 ± 0.03	0.90 ± 0.03